Calculated relative energies of isomers, kcal/mol (gas phase, electronic energies; best shapes found; machine-learned potential, ±0.6 kcal/mol)

CC(/C=[NH+]\[O-])=C\O < CC(=C=O)CNO < CC1=C(O)C1NO < C/C([C]O)=C/NO
0.0, 3.6, 37.7, 41.6

---

NC[C@]1(S)CC[C@@H](N)O1 < CCC(N)OC(=S)CN < N=CCCC(O)(S)CN < NCC(=S)CCC(N)O
0.0, 4.0, 9.8, 10.5

---

N#C/N=c1\nc[nH]c(=O)o1 < N#C/N=c1\ncnc(O)o1 < N=C=NC(=O)/N=C\N=C=O < N#C/N=c1\[nH+][c-][nH]c(=O)o1
0.0, 11.4, 12.0, 24.2

---

C[C@H]1CC[C@@H](SS)[C@H](S)C1 < C[C@H]1S[C@@H](CSS)C[C@H]1C < C=C[C@H](C)C[C@@H](S)CSS
0.0, 2.0, 23.7

---

C/C(=N/N(O)N=O)OO < CC1(OO)[N-]/[N+](=N\O)O1 < CC1(OO)ON2N(O)N21
0.0, 18.0, 35.0

---

C[SiH](O)OCC#N < OC[SiH]1N=CCO1 < N#CCO[SiH2]CO < OC[SiH]1N[C]CO1
0.0, 35.1, 56.0, 65.3